Loss of ethylene, calculated barrier (gas phase, electronic energies; closed-shell steps only)

(barrier; kcal/mol)
- C=C(C#COC)SCC → C=C.COC#CC(C)=S: 47 ± 1
- C=C1OCN(CC)/C1=C/Br → C=C.C=C1OCN=C1CBr: 50 ± 1
- CCOC(=O)C(C)(C)N → C=C.CC(C)(N)C(=O)O: 55 ± 1
- C/C=C/P(CC)CC → C=C.CC/C=P/CC: 55 ± 1
- C/C=C/C(CC)CCCC → C=C.CC/C=C/CCCC: 60 ± 1
- C/C=C(\Cl)CCC → C=C.C=C(Cl)CC: 61 ± 1
- CCOC(C)(Cl)CCCCl → C=C.CC(O)(Cl)CCCCl: 67 ± 1
- CCOC(N)(C=N)NC → C=C.CNC(N)(O)C=N: 71 ± 1
- C=C(OCC)C(C)C → C=C.C=C(O)C(C)C: 71 ± 1
- CCOCCC(=O)F → C=C.O=C(F)CCO: 72 ± 1
- C=C=C(N)S/C=C/NCC → C=C.C=C=C(N)S/C=C/N: 80 ± 1
- C/C=C(\Cl)CCC → C/C=C(/C)Cl.C=C: 85 ± 2